Substituent effects on [R]C=C[N+](=O)[O-] with hydrogen sulfide (substitution at oxygen), computed (electronic energies, gas phase; reactants and products apart; closed-shell steps only; lowest routes found; from a machine-learned potential, ±2 kJ/mol)

R = silyl: O=[N+]([O-])/C=C/[SiH3].S → O=N/C=C/[SiH3].O=[SH2]

| R | barrier (kJ/mol) | reaction energy (kJ/mol) |
|---|---|---|
| H | 302 | 106 |
| silyl | 305 | 108 |
| methyl | 307 | 105 |
| amino | 312 | 95 |
| methylsulfonyl | 340 | 115 |